Calculated barriers (gas phase, no zero-point energy; closed-shell steps only)

reactant: C[C@H]1C[C@H]2O[C@@H](C1)O2
product: CC(CC=O)CC=O
barrier: 36.2 ± 0.4 kcal/mol

reactant: CC(N)(O)CC(=S)CCO
product: C=C(S)CCO.CC(N)=O
barrier: 28.6 ± 0.7 kcal/mol

reactant: CC(N)(O)CC(=S)CCO
product: CC(=O)CC(=S)CCO.N
barrier: 40.9 ± 0.7 kcal/mol

reactant: CC(N)(O)CC(=S)CCO
product: C=C(S)CC(C)(N)O.C=O
barrier: 44.6 ± 0.7 kcal/mol

reactant: CC(N)(O)CC(=S)CCO
product: CC(=N)CC(=S)CCO.O
barrier: 49.3 ± 0.7 kcal/mol

reactant: CC(N)(O)CC(=S)CCO
product: C/C(N)=C/C(=S)CCO.O
barrier: 56.9 ± 0.7 kcal/mol

reactant: CC(N)(O)CC(=S)CCO
product: C.NC(=O)CC(=S)CCO
barrier: 80.7 ± 0.7 kcal/mol

reactant: CON=C=[N+](O)[BH-]1CSC1=O
product: CON=C=[N+]1OC(=O)[BH-]1CS
barrier: 13.3 ± 0.8 kcal/mol

reactant: CON=C=[N+](O)[BH-]1CSC1=O
product: CO/N=C1\C(=O)SCBN1O
barrier: 27.9 ± 0.8 kcal/mol

reactant: CON=C=[N+](O)[BH-]1CSC1=O
product: CO/N=C\N(O)B1CSC1=O
barrier: 31.3 ± 0.8 kcal/mol

reactant: CON=C=[N+](O)[BH-]1CSC1=O
product: CO/N=C/[N+](=O)[BH-]1CSC1=O
barrier: 42.6 ± 0.8 kcal/mol

reactant: C=C(F)C(C)(Cl)OC=N
product: C/C(Cl)=C(\F)CNC=O
barrier: 38.1 ± 0.7 kcal/mol

reactant: C=C(F)C(C)(Cl)OC=N
product: C=C(F)C(=C)Cl.NC=O
barrier: 45.3 ± 0.6 kcal/mol

reactant: C=C(F)C(C)(Cl)OC=N
product: C=C(F)C(C)=O.N=CCl
barrier: 48.9 ± 0.6 kcal/mol

reactant: C=C(F)C(C)(Cl)OC=N
product: C/C(F)=C(\C)Cl.N=C=O
barrier: 51.9 ± 0.7 kcal/mol

reactant: C=C(F)C(C)(Cl)OC=N
product: C[C@@]1(F)N=CO[C@@]1(C)Cl
barrier: 53.3 ± 0.6 kcal/mol

reactant: C=C(F)C(C)(Cl)OC=N
product: C[C@@]1(OC=N)C[C@]1(F)Cl
barrier: 58.5 ± 2.1 kcal/mol

reactant: C=C(F)C(C)(Cl)OC=N
product: C=C(F)C(C)(Cl)NC=O
barrier: 62.2 ± 0.6 kcal/mol

reactant: C=C(F)C(C)(Cl)OC=N
product: C=C(F)C(=C)Cl.N=CO
barrier: 63.7 ± 0.6 kcal/mol

reactant: O=CC1(CO)ONCS1
product: C=O.O/C=C1/ONCS1
barrier: 42.7 ± 0.6 kcal/mol

reactant: O=CC1(CO)ONCS1
product: C=N.O=CSC(=O)CO
barrier: 52.7 ± 0.7 kcal/mol

reactant: O=CC1(CO)ONCS1
product: O[C@@H]1OC[C@@]12ONCS2
barrier: 52.8 ± 0.7 kcal/mol

reactant: O=CC1(CO)ONCS1
product: N=CSC(O)(C=O)CO
barrier: 66.2 ± 2.1 kcal/mol

reactant: O=CC1(CO)ONCS1
product: OC[C@@]12ON(CS1)[C@@H]2O
barrier: 71.0 ± 0.6 kcal/mol

reactant: CS/C=N\N
product: C[NH2+]/N=C\[S-]
barrier: 55.8 ± 0.3 kcal/mol

reactant: CS/C=N\N
product: C.N=NC=S
barrier: 66.3 ± 0.4 kcal/mol